Substituent effects on [R]COC(=O)OC (loss of carbon dioxide), calculated (electronic energies, gas phase; closed-shell steps only; lowest routes found; from a machine-learned potential)

R = trifluoromethoxy: COC(=O)OCOC(F)(F)F → COCOC(F)(F)F.O=C=O

barrier, kcal/mol
COC(=O)COC(=O)OC → COCC(=O)OC.O=C=O: 71.5 ± 0.4
COC(=O)OCCl → COCCl.O=C=O: 71.7 ± 0.5
COC(=O)OCN(C)C → COCN(C)C.O=C=O: 71.9 ± 0.6
COC(=O)OCF → COCF.O=C=O: 72.2 ± 0.5
COC(=O)OCC(C)(C)C → COCC(C)(C)C.O=C=O: 72.5 ± 0.4
COC(=O)OCSC → COCSC.O=C=O: 73.0 ± 0.6
COC(=O)OCOC(F)(F)F → COCOC(F)(F)F.O=C=O: 73.6 ± 0.8
COC(=O)OC → COC.O=C=O: 73.8 ± 0.3